Isomers, calculated energies in eV (gas phase, electronic energies; best shapes found; ±0.02 eV)

| isomer | energy |
|---|---|
| CC/C(OC)=C(\C)N | 0.00 |
| CCC(C)(C=N)OC | 0.04 |
| CCC(/C=C/N)OC | 0.14 |
| CC[C@@]1(OC)C[C@@H]1N | 0.60 |

| isomer | energy |
|---|---|
| CCC(=O)OCBr | 0.00 |
| OC1(Br)CCCO1 | 0.20 |
| OC1(OCBr)CC1 | 1.58 |